[1,3] shift of a group: 10 computed examples (electronic energies, gas phase; closed-shell steps only; machine-learned potential, ±0.6 kcal/mol)

reaction energy in kcal/mol
N=NC1(N=C=O)CN1 → O=C=NC1=NNNC1: -10.8
C=COC(CN)CO → NCC(CO)CC=O: -18.0
C=C=C(C=C)C(C)(C)F → C=CC(C(=C)F)=C(C)C: -10.1
[Cl][Al-]([Cl])([Cl])[Br+]CBr → [Cl][Al-]([Cl])([Br])[Cl+]CBr: 2.2
CC1=CSC(=C=N)N1O → Cc1csc(C(=N)O)n1: -90.1
O=CN(F)C(=O)O → O=C(O)O/C=N/F: 9.5
COC1=C(C=C=N)OCO1 → CC1(C=C=N)OCOC1=O: -40.6
CCC(S)C(Cl)=C(C)C → CC/C=C(/Cl)C(C)(C)S: 5.9
CCOC#CC(O)Cl → CCOC(O)=C=CCl: -12.3
CC=C=C(S)CBr → C=C(S)/C(Br)=C/C: -12.4